Lowest calculated barriers found (gas phase, no zero-point energy; reactants and products apart; closed-shell steps only)

FC1=COCO1.N=CC(O)=S
→ N=CC(=O)SC1(F)COCO1: reaction energy -1.44 ± 0.03 eV, activation energy 0.97 ± 0.03 eV  (addition)
→ OC1=CN[C@H]2OCO[C@@]2(F)S1: reaction energy -1.46 ± 0.03 eV, activation energy 1.06 ± 0.04 eV  ([4+2] cycloaddition)
→ N=CC(=S)OC1(F)COCO1: reaction energy -1.25 ± 0.03 eV, activation energy 1.23 ± 0.03 eV  (addition)
→ O/C([S-])=C/NC1OC[O+]=C1F: reaction energy 0.83 ± 0.09 eV, activation energy 1.27 ± 0.09 eV  (addition)
→ N=CC(=O)S[C@H]1OCO[C@@H]1F: reaction energy -1.55 ± 0.03 eV, activation energy 1.33 ± 0.03 eV  (addition)
→ N/C=C(/O)SC1=C(F)OCO1: reaction energy -0.28 ± 0.03 eV, activation energy 1.81 ± 0.03 eV  (addition)
→ N=C=C(O)SC1(F)COCO1: reaction energy -0.27 ± 0.03 eV, activation energy 1.92 ± 0.04 eV  (addition)

CN=C=C1CC12CCO2
→ CNC#CCC1=CCO1: reaction energy -0.01 ± 0.03 eV, activation energy 1.78 ± 0.03 eV
→ C/N=C1\OCCC2=C1C2: reaction energy -0.51 ± 0.03 eV, activation energy 2.24 ± 0.03 eV  ([1,3] shift of a group)
→ C=C1CC1=C=NC.C=O: reaction energy 0.77 ± 0.03 eV, activation energy 2.62 ± 0.09 eV  (retro-[2+2] cycloaddition)
→ C=C.CN=C=C1CC1=O: reaction energy 0.49 ± 0.03 eV, activation energy 2.75 ± 0.03 eV  (retro-[2+2] cycloaddition)
→ C=NC#CCC1CCO1: reaction energy -0.35 ± 0.03 eV, activation energy 2.81 ± 0.03 eV
→ C=NC#CC1(C)CCO1: reaction energy -0.42 ± 0.03 eV, activation energy 2.91 ± 0.03 eV

C/N=C1\CC1S.NOCNO
→ C/N=C(/C(C)S)N(O)CON: reaction energy -1.80 ± 0.03 eV, activation energy 2.40 ± 0.03 eV